Lowest calculated barriers found (electronic energies, gas phase; relative to separate molecules; products apart, ions in contact; closed-shell steps only)

From COC(F)CC=N
- CO/C=C/C=N.F: reaction energy 14.6 ± 0.5 kcal/mol, barrier 52.1 ± 0.5 kcal/mol
- COC(F)/C=C\N: reaction energy 1.3 ± 0.5 kcal/mol, barrier 67.6 ± 0.5 kcal/mol
- COC(F)/C=C/N: reaction energy 1.7 ± 0.5 kcal/mol, barrier 68.7 ± 0.5 kcal/mol
- CO.N=C/C=C\F: reaction energy 24.1 ± 0.5 kcal/mol, barrier 73.5 ± 0.5 kcal/mol
- C=CNC.O=CF: reaction energy 6.3 ± 0.5 kcal/mol, barrier 80.4 ± 0.5 kcal/mol
- C.N=CCC(=O)F: reaction energy -10.0 ± 0.5 kcal/mol, barrier 91.9 ± 2.1 kcal/mol
- C=O.N=CCCF: reaction energy 19.4 ± 0.5 kcal/mol, barrier 96.8 ± 0.5 kcal/mol
- C#N.COC(C)F: reaction energy 7.0 ± 0.5 kcal/mol, barrier 101.8 ± 0.6 kcal/mol

From NP/C(O)=C(/Cl)CO
- C=C(Cl)/C(O)=P/N.O: reaction energy 4.2 ± 0.6 kcal/mol, barrier 46.2 ± 0.6 kcal/mol
- Cl.NPC(=C=O)CO: reaction energy 5.5 ± 0.6 kcal/mol, barrier 56.2 ± 0.6 kcal/mol
- C=C(Cl)C(=O)PN.O: reaction energy 2.8 ± 0.6 kcal/mol, barrier 59.9 ± 0.6 kcal/mol
- NP[C@H](O)[C@]1(Cl)CO1: reaction energy 12.8 ± 0.6 kcal/mol, barrier 77.4 ± 0.6 kcal/mol
- Cl.NPC(O)=C=CO: reaction energy 30.4 ± 0.6 kcal/mol, barrier 77.8 ± 0.6 kcal/mol

From C[Si]1(C)C=C1.Fn1osoc(=S)o1
- C[Si]1(C)/C=C\C(=S)ON(F)OSO1: reaction energy -89.2 ± 0.9 kcal/mol, barrier 22.2 ± 0.9 kcal/mol
- C[Si]1(C)C=CC2(OSON(F)O2)S1: reaction energy -79.3 ± 0.9 kcal/mol, barrier 25.8 ± 0.9 kcal/mol

From C=CC(=C)C(C)(C)CC
- C=C.C=CC(C)=C(C)C: reaction energy 22.9 ± 0.4 kcal/mol, barrier 56.2 ± 0.4 kcal/mol
- C=C[C@]1(C)C[C@]1(C)CC: reaction energy 5.7 ± 0.4 kcal/mol, barrier 75.6 ± 2.1 kcal/mol
- C=C1C(C)CCC1(C)C: reaction energy -18.3 ± 0.4 kcal/mol, barrier 76.2 ± 2.0 kcal/mol
- C=CC(=C)C(=C)C.CC: reaction energy 19.4 ± 0.4 kcal/mol, barrier 111.1 ± 0.4 kcal/mol

From CCCOCF.ClC=C=C1CN1
- C[C@H](COCF)[C@@H](Cl)/C=C1\CN1: reaction energy -42.2 ± 0.8 kcal/mol, barrier 90.4 ± 0.9 kcal/mol

From NCCOOBr.SCS
- NCCO[O-].SC[SH+]Br: reaction energy 11.9 ± 2.1 kcal/mol, barrier 19.9 ± 2.1 kcal/mol

From C=CCC(C)(N)CCCl
- C=CC.CC(=N)CCCl: reaction energy 15.0 ± 0.6 kcal/mol, barrier 49.7 ± 0.6 kcal/mol
- C=C(N)CCCl.C=CC: reaction energy 19.6 ± 0.6 kcal/mol, barrier 61.6 ± 0.6 kcal/mol
- C/C(N)=C\CCl.C=CC: reaction energy 18.6 ± 0.6 kcal/mol, barrier 61.6 ± 0.6 kcal/mol
- C=CC/C(C)=C/CCl.N: reaction energy 16.2 ± 0.6 kcal/mol, barrier 66.3 ± 0.6 kcal/mol
- C=C/C=C(\C)CCCl.N: reaction energy 11.8 ± 0.6 kcal/mol, barrier 71.0 ± 0.6 kcal/mol
- C=CCC(=C)CCCl.N: reaction energy 17.0 ± 0.6 kcal/mol, barrier 76.6 ± 0.6 kcal/mol
- C=CCC(C)=N.CCCl: reaction energy 15.4 ± 0.6 kcal/mol, barrier 101.0 ± 0.6 kcal/mol

From NP1C(C[SiH3])N1CO
- C=NC(C[SiH3])P(N)O: reaction energy -21.4 ± 0.6 kcal/mol, barrier 41.9 ± 0.6 kcal/mol
- N=PC(C[SiH3])NCO: reaction energy 12.3 ± 0.6 kcal/mol, barrier 44.5 ± 0.6 kcal/mol
- C=O.NP1NC1C[SiH3]: reaction energy 18.9 ± 0.6 kcal/mol, barrier 46.8 ± 0.6 kcal/mol
- C=NP(N)C(O)C[SiH3]: reaction energy -7.7 ± 0.6 kcal/mol, barrier 52.3 ± 0.6 kcal/mol
- NPC(C[SiH3])/N=C/O: reaction energy -6.6 ± 0.6 kcal/mol, barrier 59.2 ± 0.6 kcal/mol
- NP(/C=C/[SiH3])NCO: reaction energy -10.9 ± 0.6 kcal/mol, barrier 63.9 ± 0.6 kcal/mol

From CC(C)SC#CNC#CO
- C=CC.OC#CNC=C=S: reaction energy 15.4 ± 0.7 kcal/mol, barrier 44.9 ± 0.7 kcal/mol
- CC(C)SC1=C=[NH+][C-]=C1O: reaction energy 14.3 ± 2.1 kcal/mol, barrier 46.1 ± 2.1 kcal/mol
- CC(C)S/C=C1\NC1=C=O: reaction energy -18.4 ± 0.7 kcal/mol, barrier 48.6 ± 0.7 kcal/mol
- CC(C)SC#C[NH+]=C=C[O-]: reaction energy -0.7 ± 0.7 kcal/mol, barrier 56.5 ± 0.7 kcal/mol
- CC(C)S[C]/C=N\C#CO: reaction energy 15.8 ± 0.7 kcal/mol, barrier 67.2 ± 0.7 kcal/mol

From CNCC(=N)B(C)N(C)O
- C=NB(C)C(=N)CNC.O: reaction energy -17.0 ± 0.7 kcal/mol, barrier 66.3 ± 0.7 kcal/mol
- CB(N(C)O)C1(N)CN1C: reaction energy 13.5 ± 0.7 kcal/mol, barrier 68.1 ± 0.7 kcal/mol
- C=NC.CB(C=N)N(C)O: reaction energy 22.7 ± 0.7 kcal/mol, barrier 101.6 ± 0.8 kcal/mol

From C=C=C(NO)C(=C)C
- C=C/C(=[NH+]\[O-])C(=C)C: reaction energy -19.4 ± 0.6 kcal/mol, barrier 26.7 ± 0.6 kcal/mol
- C=C/C(=N/O)C(=C)C: reaction energy -23.5 ± 0.6 kcal/mol, barrier 47.3 ± 0.6 kcal/mol
- C#CC(=N)C(=C)C.O: reaction energy -25.1 ± 0.6 kcal/mol, barrier 48.7 ± 2.1 kcal/mol

From FC#CO[C@H]1[C@H]2ON12
- O=C/N=C/OC#CF: reaction energy -85.2 ± 0.6 kcal/mol, barrier 9.1 ± 0.6 kcal/mol